Computed reactions, easiest found (gas phase, no zero-point energy; reactants and products apart; machine-learned potential)

From C/N=C1/OC1Cl.COC(=O)Br
  C=N[C@@]1(O[C@H](Br)OC)O[C@@H]1Cl   activation energy 51 ± 1 kcal/mol   reaction energy 5 ± 1 kcal/mol

From CC1(C)CC(=O)C1
  C=C(C)C.C=C=O   activation energy 46 ± 1 kcal/mol   reaction energy 24 ± 1 kcal/mol
  CC1(C)CC1C=O   activation energy 81 ± 1 kcal/mol   reaction energy 6 ± 1 kcal/mol

From C/C(=C/C(N)S)N=O
  C/C(=N/O)[C@@H]1S[C@@H]1N   activation energy 22 ± 1 kcal/mol   reaction energy -17 ± 1 kcal/mol
  CC(/C=C\N)=N/OS   activation energy 29 ± 1 kcal/mol   reaction energy -2 ± 1 kcal/mol
  C/C(=C/C([NH3+])[S-])N=O   activation energy 29 ± 1 kcal/mol   reaction energy 16 ± 1 kcal/mol
  C/C(=N/O)[C@@H]1N[C@@H]1S   activation energy 35 ± 1 kcal/mol   reaction energy -1 ± 1 kcal/mol
  CC(/C=C/N)=N\OS   activation energy 50 ± 2 kcal/mol   reaction energy -1 ± 1 kcal/mol
  CC(/C=C\S)=N/ON   activation energy 63 ± 2 kcal/mol   reaction energy 20 ± 1 kcal/mol

From CS/C(C)=C\O.O=c1[nH][nH]c(=S)o1
  CS[C@@H](C)[C@@H](O)Sc1n[nH]c(=O)o1   activation energy 19 ± 1 kcal/mol   reaction energy -22 ± 1 kcal/mol
  C=C(SC)[C@@H](O)O[C@@H]1NNC(=S)O1   activation energy 55 ± 1 kcal/mol   reaction energy 11 ± 1 kcal/mol

From C/C=N\C(=O)Br.ClC1OCCO1
  CC(/N=C(\O)Br)C1(Cl)OCCO1   activation energy 53 ± 1 kcal/mol   reaction energy -13 ± 1 kcal/mol
  C[C@@H](/N=C(\O)Br)[C@H]1CO[C@@H](Cl)O1   activation energy 54 ± 1 kcal/mol   reaction energy -14 ± 1 kcal/mol

From C=C=C=CC(N)O
  C=C=C=CC=O.N   activation energy 41 ± 1 kcal/mol   reaction energy 7 ± 1 kcal/mol
  C#CC=C.NC=O   activation energy 42 ± 1 kcal/mol   reaction energy -7 ± 1 kcal/mol
  C=C=C=CC=N.O   activation energy 53 ± 1 kcal/mol   reaction energy 9 ± 1 kcal/mol
  C=C=C=[C-]C([NH3+])O   activation energy 63 ± 1 kcal/mol   reaction energy 52 ± 1 kcal/mol
  C=C=C=C.NC=O   activation energy 63 ± 1 kcal/mol   reaction energy 1 ± 1 kcal/mol
  C=C=C=C=CN.O   activation energy 65 ± 1 kcal/mol   reaction energy 22 ± 1 kcal/mol
  CC#C/C=C(/N)O   activation energy 65 ± 1 kcal/mol   reaction energy -23 ± 1 kcal/mol